Calculated reactions (gas phase, no zero-point energy; closed-shell steps only; machine-learned potential)

reactant: C1NO[C@@H]2CNN[C@H]12
product: C1=CNNC1.C=[NH+][O-]
barrier: 51.9 ± 0.6 kcal/mol

reactant: C1NO[C@@H]2CNN[C@H]12
product: N=NCC1CCNO1
barrier: 79.6 ± 2.1 kcal/mol

reactant: C1NO[C@@H]2CNN[C@H]12
product: O=NCC1CCNN1
barrier: 79.9 ± 2.1 kcal/mol

reactant: C[C@@]1(Cl)C(=O)C[C@@H](N)C=C1N
product: CC1=C(N)C=C(N)CC1=O.Cl
barrier: 35.3 ± 0.8 kcal/mol

reactant: C[C@@]1(Cl)C(=O)C[C@@H](N)C=C1N
product: C=C(O)C(C)(Cl)/C(N)=C\C=N
barrier: 44.1 ± 0.8 kcal/mol

reactant: C[C@@]1(Cl)C(=O)C[C@@H](N)C=C1N
product: CC1(Cl)C(=O)C=CC=C1N.N
barrier: 53.8 ± 0.8 kcal/mol

reactant: C[C@@]1(Cl)C(=O)C[C@@H](N)C=C1N
product: C=C(N)/C=C(/N)C(C)(Cl)C=O
barrier: 58.1 ± 0.8 kcal/mol

reactant: C[C@@]1(Cl)C(=O)C[C@@H](N)C=C1N
product: CC1(Cl)C(=N)C=CCC1=O.N
barrier: 71.1 ± 0.8 kcal/mol

reactant: C[C@@]1(Cl)C(=O)C[C@@H](N)C=C1N
product: C[C@@]1(Cl)C(=O)C[C@H]2N[C@H]2[C@@H]1N
barrier: 84.1 ± 0.8 kcal/mol

reactant: C[C@@]1(Cl)C(=O)C[C@@H](N)C=C1N
product: C[C@@H](Cl)C(=O)C[C@@H](N)C=C=N
barrier: 85.9 ± 0.8 kcal/mol

reactant: C=C/C(C#C[SiH](C)N)=C\C
product: C#C.CC=C=C=C[SiH](C)N
barrier: 86.4 ± 0.7 kcal/mol

reactant: C=C/C(C#C[SiH](C)N)=C\C
product: C=CC(/C=C1/N[SiH]1C)=C\C
barrier: 91.8 ± 0.7 kcal/mol

reactant: C#CC1=NC(=S)C(S)CN1
product: C#CC1=[NH+]CC([S-])C(=S)N1
barrier: 37.4 ± 0.7 kcal/mol

reactant: C#CC1=NC(=S)C(S)CN1
product: C#CC1=NC(=S)C(CN)S1
barrier: 47.2 ± 0.8 kcal/mol

reactant: C#CC1=NC(=S)C(S)CN1
product: C#CC1=NCC(S)C(S)=N1
barrier: 65.4 ± 0.7 kcal/mol

reactant: C#CC1=NC(=S)C(S)CN1
product: C#C/C(=N/C=S)NCC=S
barrier: 76.3 ± 0.7 kcal/mol

reactant: C#CC1=NC(=S)C(S)CN1
product: C#C/C(=N/C(=S)C=S)NC
barrier: 84.8 ± 0.7 kcal/mol

reactant: N=C1CC(O)(CN)O1
product: C=C(O)CN.N=C=O
barrier: 30.7 ± 0.6 kcal/mol

reactant: N=C1CC(O)(CN)O1
product: NCC(=O)CC(N)=O
barrier: 38.9 ± 0.6 kcal/mol

reactant: N=C1CC(O)(CN)O1
product: C=C=N.NCC(=O)O
barrier: 53.5 ± 0.6 kcal/mol

reactant: N=C1CC(O)(CN)O1
product: C=C(N)OC(=O)CN
barrier: 56.6 ± 0.6 kcal/mol

reactant: CCC/N=C\C(C)CC
product: C=C.C=NCC(C)CC
barrier: 59.3 ± 0.6 kcal/mol

reactant: CCC/N=C\C(C)CC
product: C.CC/C=C/N=C/CC
barrier: 78.1 ± 0.6 kcal/mol

reactant: N/C([O-])=C\C=O
product: N=C([O-])/C=C\O
barrier: 28.6 ± 0.4 kcal/mol

reactant: N/C([O-])=C\C=O
product: N=C(O)/C=C\[O-]
barrier: 42.8 ± 0.4 kcal/mol

reactant: N/C([O-])=C\C=O
product: NC([O-])C=C=O
barrier: 62.2 ± 0.4 kcal/mol

reactant: N/C([O-])=C\C=O
product: NC(O)=C=C[O-]
barrier: 71.7 ± 0.4 kcal/mol

reactant: N/C([O-])=C\C=O
product: NC([O-])=C=CO
barrier: 72.0 ± 0.5 kcal/mol

reactant: N/C([O-])=C\C=O
product: NC(=O)/C=[C-]\O
barrier: 75.2 ± 0.5 kcal/mol

reactant: N/C([O-])=C\C=O
product: [CH-]=COC(N)=O
barrier: 76.8 ± 0.5 kcal/mol

reactant: F[C@@H]1C(=S)CC[C@H]1[SiH3]
product: FC1=C(S)CCC1[SiH3]
barrier: 50.0 ± 0.6 kcal/mol

reactant: F[C@@H]1C(=S)CC[C@H]1[SiH3]
product: F/C=C(/S)CCC=[SiH2]
barrier: 60.4 ± 0.6 kcal/mol

reactant: F[C@@H]1C(=S)CC[C@H]1[SiH3]
product: C=C([SiH3])C(F)C(=C)S
barrier: 67.3 ± 2.1 kcal/mol